[1,2] hydrogen shift, calculated (gas phase, electronic energies; closed-shell steps only; ±0.6 kcal/mol)

(barrier, reaction energy; kcal/mol)
CCC(/C=C/O)N=O>>CCC(/C=C/O)=[NH+]/[O-]  41  -13
C/C=C/n1cccc1>>C/C=C/[NH+]1[C-]=CC=C1  91  +79
CC1=C(Cl)OCB(O)C1>>CC1=C[BH-](O)C[O+]=C1Cl  49  +45
C=C(C)N=C=CN>>C=C(C)/N=C\[C]N  49  +20
CC1=CCN1C(F)F>>CC1=[N+](C(F)F)[CH-]C1  62  +40